Isomers, calculated energies in kcal/mol (electronic energies, gas phase; best shapes found; ±0.6 kcal/mol)

CN(C)CCC(=O)O < CN1CCC(O)(O)C1 < CN(C)CC=C(O)O < C=[N+](C)CCC([O-])O
0.0, 8.3, 18.3, 64.5